Calculated relative energies of isomers, kcal/mol (gas phase, no zero-point energy; best shapes found; machine-learned potential, ±2 kcal/mol)

| isomer | energy |
|---|---|
| C=C(/C=N/S)C(=C)OC=O | 0 |
| C=C(/C=[NH+]\[S-])C(=C)OC=O | 5 |
| C=C1C=NSC(O)OC1=C | 7 |
| C=C(CN=S)C(=C)OC=O | 19 |
| C=C1CN([S-])C/C1=[O+]\C=O | 19 |
| C=C1OCOC/C1=C\N=S | 24 |
| O=COC1=C(CN=S)CC1 | 26 |
| C=C1OCOC/C1=C/N=S | 27 |
| C=C=C(CN=S)COC=O | 32 |